Calculated start, saddle point and product (electronic energies, gas phase; ±0.6 kcal/mol)

CCO/C(=C/O)CBr → Br.C=C(C=O)OCC (loss of hydrogen bromide)

Start (Å)
C -0.727 1.246 -2.388
C -0.878 0.368 -1.173
O 0.389 0.288 -0.534
C 0.431 -0.437 0.620
C -0.607 -1.065 1.194
O -0.502 -1.700 2.405
C 1.782 -0.450 1.224
Br 1.898 0.725 2.804
H -0.408 2.245 -2.097
H 0.009 0.832 -3.073
H -1.681 1.324 -2.906
H -1.207 -0.638 -1.451
H -1.607 0.784 -0.472
H -1.591 -1.127 0.761
H 0.101 -1.204 2.968
H 2.522 -0.078 0.526
H 2.054 -1.431 1.599

Saddle point (Å), 22.8 kcal/mol above the start
C -0.756 1.334 -2.320
C -0.888 0.357 -1.181
O 0.432 -0.078 -0.834
C 0.594 -0.658 0.383
C -0.474 -1.276 1.072
O -0.434 -1.479 2.329
C 1.816 -0.610 0.992
Br 1.211 0.690 3.424
H -0.185 2.207 -2.009
H -0.250 0.867 -3.161
H -1.743 1.658 -2.645
H -1.490 -0.503 -1.482
H -1.352 0.824 -0.308
H -1.397 -1.553 0.573
H 0.232 -0.774 2.825
H 2.623 -0.053 0.540
H 2.042 -1.271 1.808

Product (Å), +6.9 kcal/mol from the start
C -0.865 1.055 -2.553
C -0.641 0.761 -1.093
O 0.493 -0.108 -0.988
C 0.708 -0.563 0.283
C -0.288 -1.547 0.774
O -0.386 -1.918 1.925
C 1.800 -0.244 0.980
Br 0.299 -0.006 4.598
H 0.018 1.521 -2.984
H -1.076 0.139 -3.101
H -1.708 1.734 -2.669
H -1.519 0.280 -0.651
H -0.436 1.671 -0.526
H -0.950 -1.957 -0.007
H 0.038 -0.884 3.501
H 2.528 0.441 0.574
H 1.969 -0.691 1.947

Changing bonds at start, saddle and product (Å; atoms numbered as listed): O6-H15 0.96, 1.09, 1.93; C7-Br8 1.97, 2.82, 3.92; Br8-H15 2.64, 1.86, 1.43